Lowest calculated barriers found (gas phase, no zero-point energy; reactants and products apart)

C#N.CC(C)(C)[SiH2]Cl

| product | barrier (kJ/mol) | reaction energy (kJ/mol) | kind |
|---|---|---|---|
| CC(C)(C)[SiH2]/N=C\Cl | 182 ± 2 | 33 ± 2 |  |
| C=N[SiH](Cl)C(C)(C)C | 184 ± 3 | -108 ± 2 | addition |
| CC(C)(C)[SiH](Cl)C#N.[H][H] | 243 ± 2 | -25 ± 2 |  |
| CC(C)(C)[SiH2]/C=N/Cl | 306 ± 2 | 189 ± 2 |  |

C#N.O=C(O)C[SiH2]Cl

| product | barrier (kJ/mol) | reaction energy (kJ/mol) | kind |
|---|---|---|---|
| N=CO/C(O)=C\[SiH2]Cl | 176 ± 2 | 54 ± 2 | addition |
| O[C@@H]1C[Si@@H](Cl)N=CO1 | 199 ± 2 | -86 ± 2 |  |
| C=N[SiH](Cl)CC(=O)O | 210 ± 2 | -108 ± 2 | addition |
| N=COC(=O)C[SiH2]Cl | 234 ± 2 | -16 ± 2 | addition |

C#N.N#C[SiH2]Cl

| product | barrier (kJ/mol) | reaction energy (kJ/mol) | kind |
|---|---|---|---|
| N#C[SiH2]/N=C\Cl | 169 ± 2 | 25 ± 2 |  |
| C=N[SiH](Cl)C#N | 186 ± 2 | -105 ± 2 | addition |
| N=CN=C=[SiH]Cl | 214 ± 2 | 165 ± 2 | addition |
| N#C/C=N\[SiH2]Cl | 249 ± 2 | -43 ± 2 |  |
| N=CC1=N[SiH]1Cl | 249 ± 2 | 72 ± 2 |  |
| N#C[SiH](Cl)C#N.[H][H] | 274 ± 2 | -2 ± 2 |  |
| N#C[SiH2]/C=N/Cl | 299 ± 2 | 185 ± 2 |  |

C#N.N#Cc1ccc([SiH2]Cl)cc1

| product | barrier (kJ/mol) | reaction energy (kJ/mol) | kind |
|---|---|---|---|
| C=N[SiH](Cl)c1ccc(C#N)cc1 | 174 ± 4 | -110 ± 4 | addition |
| N#C[C@]12C=C[C@]([SiH2]Cl)(C=C1)N=C2 | 191 ± 4 | 119 ± 4 | [4+2] cycloaddition |
| N#C[C@]12C=C[C@]([SiH2]Cl)(C=C1)C=N2 | 205 ± 4 | 124 ± 4 | [4+2] cycloaddition |
| N#CC1=CC(C#N)C([SiH2]Cl)=CC1 | 231 ± 4 | 29 ± 4 | addition |
| N#C[C@H]1C=C[C@@](C#N)([SiH2]Cl)C=C1 | 244 ± 4 | 46 ± 4 | addition |
| N#CC1=CC(C=N)/C(=[SiH]/Cl)C=C1 | 248 ± 4 | 176 ± 4 | addition |
| Cl[SiH2]C1=CC2N=CN=C=C2C=C1 | 268 ± 4 | 242 ± 4 | [4+2] cycloaddition |
| N#CC1=C=CC([SiH2]Cl)=CC1C=N | 424 ± 4 | 280 ± 4 | addition |